[R]CC#N with chloride (substitution at carbon): computed barriers against R (gas phase, no zero-point energy; relative to the pair in contact; products in contact; closed-shell steps only; lowest routes found)

R = trifluoromethyl: N#CCC(F)(F)F.[Cl-] → FC(F)(F)CCl.[C-]#N

R,barrier / kJ/mol,reaction energy / kJ/mol
vinyl,216 ± 2,158 ± 2
benzyl,221 ± 3,151 ± 3
H,202 ± 1,162 ± 1
propynyl,205 ± 2,159 ± 2
isopropyl,222 ± 2,157 ± 2
2-thienyl,224 ± 3,167 ± 3
methoxycarbonyl,194 ± 2,157 ± 2
methyl,214 ± 2,154 ± 1
4-pyridyl,213 ± 3,162 ± 3
silyl,216 ± 2,185 ± 1
chloromethyl,226 ± 2,158 ± 2
cyclobutyl,218 ± 2,149 ± 2
amino,182 ± 2,157 ± 2
trifluoromethyl,236 ± 2,157 ± 2
ethyl,215 ± 2,157 ± 2
methylthio,223 ± 2,149 ± 2
trimethylsilyl,226 ± 2,177 ± 2
formyl,189 ± 2,156 ± 2
methoxy,175 ± 2,129 ± 2